Loss of hydrogen sulfide, calculated barrier and reaction energy (gas phase, no zero-point energy; products apart; closed-shell steps only)

barrier, reaction energy in kcal/mol
C[C@@H]1N=N[C@](F)([C@@H](N)S)C1=O → C[C@@H]1N=N[C@](F)(C=N)C1=O.S: 47 ± 1, +20 ± 1
C/N=C(\O)C(N)(S)CO → C/N=C(\O)C(=N)CO.S: 44 ± 1, +14 ± 1
O=CCC1=NC(S)CC1 → O=CCC1=NC=CC1.S: 64 ± 2, +19 ± 1
C/N=C(/CS)C(S)CO → C=NC(=C)C(S)CO.S: 74 ± 2, +20 ± 1
C=C(N)CC(C)S → C=C(N)/C=C/C.S: 71 ± 1, +18 ± 1
N[C@@H]1O[C@@H](O)OC[C@@H]1S → N[C@H]1C=CO[C@H](O)O1.S: 78 ± 1, +20 ± 1
CO/C(CS)=C(/O)C=O → C=C(OC)C(=O)C=O.S: 46 ± 1, +19 ± 1
CC1=C(C)C(S)NC1 → Cc1c[nH]cc1C.S: 31 ± 1, -2 ± 1
CC1(S)NC(=O)C1=O → CC1=NC(=O)C1=O.S: 56 ± 1, +25 ± 1
CC1(S)NC(=O)C1=O → C=C1NC(=O)C1=O.S: 61 ± 1, +22 ± 1
COC(/C=C/Cl)/C=C(\N)S → COC(C=C=N)/C=C/Cl.S: 66 ± 1, +28 ± 1
FCCNCS → C=NCCF.S: 44 ± 1, +18 ± 1